Computed reactions, easiest found (gas phase, electronic energies; reactants and products apart; closed-shell steps only)

# CC(C)CNOCCl
→ CC(C)CNCOCl: ΔE +3.1 ± 0.6 kcal/mol, activation energy 53.2 ± 0.6 kcal/mol
→ CC(C)C=N.OCCl: ΔE -20.8 ± 0.6 kcal/mol, activation energy 56.5 ± 0.6 kcal/mol
# COCCN(C)C(N)[SiH3]
→ COCCN(C)[SiH2]CN: ΔE -24.2 ± 0.6 kcal/mol, activation energy 44.8 ± 0.6 kcal/mol
→ COCC[NH+](C)C(N)[SiH2-]: ΔE +35.3 ± 0.7 kcal/mol, activation energy 52.3 ± 0.6 kcal/mol  ([1,3] hydrogen shift)
→ CNCCOC.N=C[SiH3]: ΔE +18.9 ± 0.6 kcal/mol, activation energy 52.7 ± 0.6 kcal/mol
→ COCCN(C)C=N.[SiH4]: ΔE +6.6 ± 0.6 kcal/mol, activation energy 55.7 ± 0.6 kcal/mol
# C/N=C1\COC1Cl
→ C=C=NC.O=CCl: ΔE +5.4 ± 0.5 kcal/mol, activation energy 52.6 ± 2.1 kcal/mol  (retro-[2+2] cycloaddition)
→ CNC1=C(Cl)OC1: ΔE +11.8 ± 0.5 kcal/mol, activation energy 86.2 ± 0.5 kcal/mol  ([1,3] hydrogen shift)
# C/C(Cl)=C/CF.O=C(Br)SCO
→ C[C@@](Cl)(/C=C/F)[C@](O)(Br)SCO: ΔE -0.3 ± 0.8 kcal/mol, activation energy 48.9 ± 0.8 kcal/mol  (addition)
# C[C@@H](F)[C@@H]1O[C@]1(C)N
→ CC(=N)[C@@H](O)[C@@H](C)F: ΔE -12.1 ± 0.6 kcal/mol, activation energy 30.6 ± 0.6 kcal/mol
→ C[C@H](N)C(=O)[C@@H](C)F: ΔE -16.3 ± 0.6 kcal/mol, activation energy 42.0 ± 0.6 kcal/mol
→ CC(=N)OCC(C)F: ΔE -15.1 ± 0.6 kcal/mol, activation energy 59.3 ± 2.1 kcal/mol
# C1C[Si@@H]2SC[C@H]12
→ C=CCC[SiH]=S: ΔE -1.3 ± 0.4 kcal/mol, activation energy 24.2 ± 0.4 kcal/mol
→ S=CC1CC[SiH2]1: ΔE +22.5 ± 0.4 kcal/mol, activation energy 71.0 ± 0.4 kcal/mol
# C/N=C(/O)ON.S=C=NP1C=N1
→ CN(C(=O)ON)C(=S)NP1=CN=1: ΔE -35.3 ± 0.8 kcal/mol, activation energy 6.8 ± 0.8 kcal/mol  (addition)
→ C=NC(O)(ON)N(C=S)P1=CN=1: ΔE +1.1 ± 0.8 kcal/mol, activation energy 49.5 ± 0.8 kcal/mol  (addition)
→ C=NC(O)(ON)/C(S)=N\P1C=N1: ΔE +7.1 ± 0.8 kcal/mol, activation energy 57.4 ± 0.8 kcal/mol  (addition)
# C/C=N/P(C)Br.C[Si](C)(C)CO
→ CC(O)N(C[Si](C)(C)C)P(C)Br: ΔE -22.4 ± 0.8 kcal/mol, activation energy 53.3 ± 0.8 kcal/mol
→ C[C@@H](NP(C)Br)[C@H](O)[Si](C)(C)C: ΔE -23.6 ± 0.8 kcal/mol, activation energy 71.7 ± 0.9 kcal/mol  (addition)
→ C.CP(Br)/N=C/OC[Si](C)(C)C: ΔE -8.6 ± 0.8 kcal/mol, activation energy 83.8 ± 0.8 kcal/mol
# O=CONS
→ N=S.O=CO: ΔE -5.9 ± 2.0 kcal/mol, activation energy 24.9 ± 0.4 kcal/mol  (loss of formic acid)
→ N=O.O=CS: ΔE +27.1 ± 0.3 kcal/mol, activation energy 64.5 ± 0.3 kcal/mol
# C/N=c1\sonc1S.CCC(=O)C#[PH2]
→ CCC(=O)/C(P)=N\C(=[SH+])/C(=N/C)S[O-]: ΔE -53.6 ± 2.3 kcal/mol, activation energy -1.0 ± 1.0 kcal/mol
→ CCC(=O)C(=P)N(C)C1SON=C1S: ΔE -61.9 ± 1.0 kcal/mol, activation energy 33.0 ± 1.0 kcal/mol  (addition)
# C/N=C(\C)[Si](C)(C)CO
→ C/N=C(\C)C[Si](C)(C)O: ΔE -47.9 ± 0.6 kcal/mol, activation energy 65.9 ± 0.6 kcal/mol
→ C/C=N\C.C[Si]1(C)CO1: ΔE +17.4 ± 0.6 kcal/mol, activation energy 70.4 ± 0.6 kcal/mol
→ CN1C(C)(CO)[Si]1(C)C: ΔE +10.4 ± 0.6 kcal/mol, activation energy 71.7 ± 0.6 kcal/mol
# C[C@@]12C=C=NN[C@@H]1CC2=O
→ C/C(=C\C#N)C(=O)CC=N: ΔE -67.7 ± 0.7 kcal/mol, activation energy 12.0 ± 0.7 kcal/mol